Lowest calculated barriers found (gas phase, electronic energies; reactants and products apart; closed-shell steps only; from a machine-learned potential, ±0.6 kcal/mol)

From COPC(F)(C#CN)CON

| product | reaction energy (kcal/mol) | barrier (kcal/mol) |
|---|---|---|
| CO/P=C(/C#CN)CON.F | 4.1 | 51.3 |

---

From CC1=[NH+]C(CO)C=C1

| product | reaction energy (kcal/mol) | barrier (kcal/mol) |
|---|---|---|
| CC1C=CC2C(O)[NH+]12 | 27.4 | 71.5 |
| CC1=[NH+]C(CCO)=C1 | 58.8 | 92.6 |
| CC1=[N+](CO)CC=C1 | 5.7 | 95.8 |

---

From OC1CCC=C1Br

| product | reaction energy (kcal/mol) | barrier (kcal/mol) |
|---|---|---|
| BrC1=CCC=C1.O | 9.9 | 66.5 |
| Br[C@@]12CCC[C@@H]1O2 | 9.0 | 74.6 |
| CC/C=C(/Br)C=O | 8.3 | 83.5 |
| O=CCC/C=C/Br | 9.7 | 87.1 |
| OC1CC=C(Br)C1 | 0.2 | 104.3 |

---

From CCC(=O)NC.CSCOCCl

| product | reaction energy (kcal/mol) | barrier (kcal/mol) |
|---|---|---|
| CC[C@@](O)(NC)[C@@H](Cl)OCSC | 2.0 | 77.3 |